Computed reactant, transition state and product (gas phase, electronic energies; machine-learned potential, ±0.02 eV)

OC(F)/C=C/CF → F.O=C/C=C/CF (loss of hydrogen fluoride)

Start (Å)
C -0.75 -0.54 0.09
C 0.33 0.23 0.23
C 0.75 1.19 -0.82
O 2.08 0.97 -1.12
C -1.23 -1.51 1.10
F -0.40 -1.54 2.20
F 0.61 2.49 -0.33
H -1.34 -0.47 -0.82
H 0.94 0.18 1.12
H 0.11 1.14 -1.70
H 2.33 1.58 -1.82
H -1.26 -2.52 0.68
H -2.23 -1.25 1.45

Saddle point (Å), 1.80 eV above the start
C -0.76 -0.53 0.14
C 0.49 -0.06 0.13
C 0.98 0.62 -1.05
O 2.23 0.89 -1.19
C -1.38 -1.25 1.28
F -0.48 -1.40 2.32
F 0.80 2.54 -1.00
H -1.40 -0.38 -0.73
H 1.16 -0.17 0.97
H 0.31 0.66 -1.91
H 1.93 1.96 -1.29
H -1.71 -2.24 0.97
H -2.24 -0.69 1.65

Product (Å), -0.13 eV from the start
C -0.81 -0.68 0.31
C 0.39 -0.10 0.39
C 0.76 0.91 -0.59
O 1.84 1.48 -0.59
C -1.31 -1.73 1.24
F -0.37 -2.02 2.20
F 1.69 3.14 -2.59
H -1.50 -0.40 -0.49
H 1.10 -0.35 1.16
H 0.01 1.15 -1.36
H 1.88 2.60 -1.85
H -1.54 -2.65 0.70
H -2.21 -1.39 1.75

Bond lengths, start to saddle to product (Å; atoms in order): C3-F7 1.39, 1.93, 3.14; O4-H11 0.96, 1.12, 1.69; F7-H11 2.45, 1.31, 0.94